[R]C=C=O with ethanol (addition): calculated barriers against R (electronic energies, gas phase; relative to separate molecules; closed-shell steps only; lowest routes found)

R = carboxymethyl: CCO.O=C=CCC(=O)O → O=C(O)CCC(=O)CCO

barrier, reaction energy (kcal/mol)
fluoro: 49.5 ± 0.5, -44.3 ± 0.5
carboxymethyl: 62.7 ± 0.4, -32.2 ± 0.4
acetoxy: 47.9 ± 0.4, -36.9 ± 0.4
chloromethyl: 56.7 ± 0.6, -31.6 ± 0.6
H: 62.1 ± 0.2, -30.2 ± 0.2